Loss of methanol, calculated barrier and reaction energy (electronic energies, gas phase; products apart; closed-shell steps only; from a machine-learned potential)

(barrier, reaction energy; kJ/mol)
C/N=C/C(F)=C(\C)C(N)OC | C/N=C/C(F)=C(\C)C=N.CO | 227 ± 3 | 62 ± 3
CON(C)C(F)(Br)CF | C=NC(F)(Br)CF.CO | 259 ± 3 | -59 ± 3
CO[C@@]1(N)CC[C@@H]1F | CO.N=C1CCC1F | 249 ± 2 | 85 ± 2
CO[C@@](C)(/C=C/O)[C@@H](N)F | C=C(/C=C/O)C(N)F.CO | 286 ± 3 | 59 ± 3
CO[C@@]1(N)CC[C@@H]1F | CO.NC1=C(F)CC1 | 289 ± 2 | 102 ± 2
COCC=C1CC1 | C=CC1=CC1.CO | 309 ± 1 | 110 ± 1